Easiest reactions found, calculated (gas phase, electronic energies; products apart; from a machine-learned potential, ±0.8 kcal/mol)

C[C@@]12C[C@@]1(C#N)O2

| product | barrier (kcal/mol) | reaction energy (kcal/mol) |
|---|---|---|
| C=C(C#N)C(C)=O | 20 | -58 |
| C=C(C)C(=O)C#N | 22 | -53 |

---

CCC#CC(CN=O)NCC

| product | barrier (kcal/mol) | reaction energy (kcal/mol) |
|---|---|---|
| C=NOC(=C=CNCC)CC | 35 | -6 |
| CCC#C/C(CN[O-])=[NH+]/CC | 41 | +14 |
| CC/C=C1/ON=CC1NCC | 74 | -39 |
| C#CCC.CCN/C=C/N=O | 76 | +11 |
| CC/C=C1\C(CN=O)N1CC | 93 | +6 |